Lowest calculated barriers found (gas phase, no zero-point energy; reactants and products apart; closed-shell steps only; from a machine-learned potential)

reactant: CC1CC(Br)=N1.N=C=CC1CO1
product: C[C@@H]1C[C@@](Br)([C@H](C#N)[C@H]2CO2)N1
reaction energy: -192 ± 4 kJ/mol
barrier: 33 ± 4 kJ/mol

reactant: CC1CC(Br)=N1.N=C=CC1CO1
product: CC1=N[C@@](Br)([C@H](C=N)[C@@H]2CO2)C1
reaction energy: -141 ± 4 kJ/mol
barrier: 170 ± 4 kJ/mol

reactant: CC1CC(Br)=N1.N=C=CC1CO1
product: CC1=N[C@@](Br)([C@@H](C=N)[C@@H]2CO2)C1
reaction energy: -133 ± 4 kJ/mol
barrier: 182 ± 4 kJ/mol

reactant: CC1CC(Br)=N1.N=C=CC1CO1
product: CC1=N[C@@](Br)(C(=N)C[C@@H]2CO2)C1
reaction energy: -146 ± 4 kJ/mol
barrier: 195 ± 4 kJ/mol

reactant: C=C(S)C(=C)C=S
product: S=CC1=C(S)CC1
reaction energy: -10 ± 2 kJ/mol
barrier: 146 ± 2 kJ/mol

reactant: C=C(S)C(=C)C=S
product: C=C1C(=S)CC1S
reaction energy: 7 ± 2 kJ/mol
barrier: 172 ± 2 kJ/mol

reactant: C=C(S)C(=C)C=S
product: CC1=CSCC1=S
reaction energy: -133 ± 2 kJ/mol
barrier: 176 ± 9 kJ/mol

reactant: C=C(S)C(=C)C=S
product: C=C1CSSC1=C
reaction energy: -75 ± 2 kJ/mol
barrier: 184 ± 9 kJ/mol

reactant: C=C(S)C(=C)C=S
product: C=C(C=S)C(C)=S
reaction energy: -19 ± 2 kJ/mol
barrier: 226 ± 2 kJ/mol

reactant: O=C1C=CC([O-])(OO)C=C1
product: O=C1C=CC([O-])=CC1OO
reaction energy: 17 ± 2 kJ/mol
barrier: 46 ± 2 kJ/mol

reactant: O=C=O.[SiH4]
product: O=CO[SiH3]
reaction energy: -70 ± 1 kJ/mol
barrier: 180 ± 1 kJ/mol

reactant: O=C=O.[SiH4]
product: O=C(O)[SiH3]
reaction energy: 26 ± 1 kJ/mol
barrier: 316 ± 2 kJ/mol

reactant: CSCCCC(C)(C)C
product: C=CCC(C)(C)C.CS
reaction energy: 94 ± 3 kJ/mol
barrier: 315 ± 3 kJ/mol

reactant: CSCCCC(C)(C)C
product: [CH2-][SH+]CCCC(C)(C)C
reaction energy: 237 ± 3 kJ/mol
barrier: 388 ± 3 kJ/mol

reactant: CC[Si@@]1(C)CC=CC[C@H]1S
product: CC[Si@@]1(C)C[C@@H]2CC[C@H]1S2
reaction energy: -53 ± 3 kJ/mol
barrier: 212 ± 9 kJ/mol

reactant: CC[Si@@]1(C)CC=CC[C@H]1S
product: C=CCC[Si](C)(C=S)CC
reaction energy: 96 ± 3 kJ/mol
barrier: 224 ± 3 kJ/mol

reactant: CC[Si@@]1(C)CC=CC[C@H]1S
product: C=C/C=C\[C@@H](S)[Si@@H](C)CC
reaction energy: 102 ± 3 kJ/mol
barrier: 348 ± 3 kJ/mol

reactant: CC[Si@@]1(C)CC=CC[C@H]1S
product: CC[SiH](C)C/C=C\CC=S
reaction energy: 107 ± 3 kJ/mol
barrier: 351 ± 3 kJ/mol

reactant: CC[Si@@]1(C)CC=CC[C@H]1S
product: C=C.C[Si@@H]1CC=CC[C@H]1S
reaction energy: 143 ± 3 kJ/mol
barrier: 377 ± 3 kJ/mol

reactant: CC[Si@@]1(C)CC=CC[C@H]1S
product: C/C=[Si](/C)C/C=C\CCS
reaction energy: 199 ± 3 kJ/mol
barrier: 393 ± 3 kJ/mol

reactant: CC[Si@@]1(C)CC=CC[C@H]1S
product: C=[Si](CC)C/C=C\CCS
reaction energy: 201 ± 3 kJ/mol
barrier: 399 ± 3 kJ/mol

reactant: CC[Si@@]1(C)CC=CC[C@H]1S
product: C/C=C\C[Si](C)(C=S)CC
reaction energy: 81 ± 3 kJ/mol
barrier: 410 ± 3 kJ/mol